[1,3] hydrogen shift, calculated reaction energy (gas phase, no zero-point energy; closed-shell steps only)

(reaction energy; kcal/mol)
C=C=C=C(S)CC | C=C=CC(=S)CC | -13.1 ± 0.5
C/N=C1/CCC(=O)C1Cl | CNC1=CCC(=O)C1Cl | -3.0 ± 0.6
CCC(F)/C(N)=N\C | CC/C(F)=C(/[NH3+])[N-]C | 55.2 ± 0.6
CC(=O)C(C)N(C)[SiH3] | C/C(O)=C(/C)N(C)[SiH3] | 9.4 ± 0.6
C#C/C(O)=C\C | C#CC(=O)CC | -7.9 ± 0.2
CSC(=S)CCC=O | CS/C(S)=C/CC=O | 11.8 ± 0.6